Lowest calculated barriers found (gas phase, electronic energies; reactants and products apart; machine-learned potential, ±0.04 eV)

reaction, barrier, reaction energy (eV)
COC1(N)CCCO1>>CO.N=C1CCCO1  2.00  0.49
COC1(N)CCCO1>>COC(=N)CCCO  2.03  0.13
COC1(N)CCCO1>>CO.NC1=CCCO1  2.32  0.96
COC1(N)CCCO1>>COC1=CCCO1.N  3.19  0.95
COC1(N)CCCO1>>C=CCC(N)(O)OC  3.72  0.38
COC1(N)CCCO1>>CCCOC(=N)OC  3.96  0.12
C=CC(=C)OC.O=C1C=CC(=O)C=C1>>COC1=CCOC2(C=CC(=O)C=C2)C1  1.08  -0.79
C=C(C#N)CBr.C=C1CC=NC1>>N#CC(CBr)CCC1=CC=NC1  1.11  -1.35
C=C(C#N)CBr.C=C1CC=NC1>>CC(C#N)(CBr)CC1=CN=CC1  1.15  -1.35
C=C(C#N)CBr.C=C1CC=NC1>>C=C1CNC(C/C(C#N)=C/Br)C1  1.41  -0.66
C=C(C#N)CBr.C=C1CC=NC1>>C=C(CBr)C(=N)CC1=CC=NC1  1.44  -0.73
C=C(C#N)CBr.C=C1CC=NC1>>BrCC1=C=NCC2(CC=NC2)C1  1.61  0.58
C=C(C#N)CBr.C=C1CC=NC1>>C=C1C=CN(CC(C#N)CBr)C1  1.69  -0.81
C=CC1=CC(=O)C=CC1=O.c1c[nH]cn1>>O=C1C=CC(=O)[C@H]2C1=CC[C@@H]1NC=N[C@H]21  1.15  -0.87
C=CC1=CC(=O)C=CC1=O.c1c[nH]cn1>>C[C@H](C1=CC(=O)C=CC1=O)[C@H]1C=NC=N1  1.99  -0.40